Retro-[4+2] cycloaddition, calculated (electronic energies, gas phase; products apart; closed-shell steps only; from a machine-learned potential, ±0.7 kcal/mol)

(reaction energy, barrier; kcal/mol)
C=CC1(C)C=C=C(C)CC1 | C=C.C=C/C(C)=C\C#CC | 9.9 | 44.1
OC(F)C1=C(F)OCCC1 | C=C.C=C(C(=O)F)C(O)F | 16.5 | 44.7
C[C@@H]1C=C[C@@](C)(Cl)[C@H](F)C1 | C/C=C/C=C(/C)Cl.C=CF | 43.2 | 71.1
C=CC1(C)C=C=C(C)CC1 | C#CC(=C)C.C=CC(=C)C | 12.8 | 50.1
C=CN1C=C(F)C(=C)CO1 | C=C=C(F)/C=N\C=C.C=O | 15.4 | 45.4
C/C=C\OP1CCN=C(C)O1 | C=NC(C)=O.C=PO/C=C\C | 54.0 | 58.5
CCC1(C)CCCC=N1 | C=C.C=C/N=C(/C)CC | 43.7 | 70.7
CC1=C(C)NCN(C)C1 | C=C(C)C(C)=N.C=NC | 25.9 | 50.9
CC1=C=NC=NC1 | C#N.C=C(C)C#N | -32.9 | 14.7
CC1=CC(CF)NCC1 | C=C(C)/C=C/CF.C=N | 37.2 | 57.6